[R]C1=CC(=O)OC1=O with hydrogen cyanide ([4+2] cycloaddition): computed barriers against R (gas phase, electronic energies; relative to separate molecules; closed-shell steps only; lowest routes found; ±0.03 eV)

R = acetyl: C#N.CC(=O)C1=CC(=O)OC1=O → CC(=O)C12C=C(OC=N1)OC2=O

R,barrier / eV,reaction energy / eV
formyl,3.14,2.82
phenyl,3.25,2.91
acetyl,3.11,2.79
carbamoyl,3.17,2.89
hydroxymethyl,3.08,2.72
hydroxy,3.25,2.88
ethynyl,3.27,2.99
methyl,3.07,2.79